Calculated reactions, lowest barriers found (electronic energies, gas phase; products apart; from a machine-learned potential, ±0.6 kcal/mol)

C=CCC(O)(F)F
  C=CCC(=O)F.F   Ea = 44 kcal/mol   reaction energy 6 kcal/mol
  C=CC.O=C(F)F   Ea = 47 kcal/mol   reaction energy 14 kcal/mol
  C=C/C=C(\O)F.F   Ea = 63 kcal/mol   reaction energy 25 kcal/mol
  C=C/C=C(/O)F.F   Ea = 66 kcal/mol   reaction energy 25 kcal/mol
  FC1(F)CCCO1   Ea = 76 kcal/mol   reaction energy -7 kcal/mol

---

CN(CN)C(N)(O)CCl
  CN(CN)C(=O)CCl.N   Ea = 43 kcal/mol   reaction energy -6 kcal/mol
  CCl.CN(CN)C(N)=O   Ea = 60 kcal/mol   reaction energy -13 kcal/mol

---

C=NN(CPN)C(=C)CO
  C#N.C/C(CO)=N/CPN   Ea = 36 kcal/mol   reaction energy -25 kcal/mol
  C=N/N=C(/C)CO.C=PN   Ea = 38 kcal/mol   reaction energy 0 kcal/mol
  C=C1COCNN1CPN   Ea = 54 kcal/mol   reaction energy -10 kcal/mol